Calculated reactions (gas phase, electronic energies; products apart; closed-shell steps only; ±1 kcal/mol)

reactant: c1c[cH:3][c:2]([C@@H]2CC[C@H]([OH:1])CC2)s1
product: C1=C[C@H:3]2[O:1][C@@H]3CC[C@@H](CC3)[C@@H:2]2S1
bonds: broken O1–H4; formed O1–C3, C2–H4
reaction energy: +21 kcal/mol
barrier: 84 kcal/mol

reactant: c1csc([C@H]2CC[C@@H:1]([OH:3])[CH2:2]C2)c1
product: c1csc(C(CC[CH:1]=[O:3])C[CH3:2])c1
bonds: broken C1–C2, O3–H4; formed C2–H4
reaction energy: +12 kcal/mol
barrier: 92 kcal/mol


reactant: Fc1ccc([C@H]2CC[C@@H:2]([Br:3])[CH2:1]C2)cc1
product: Fc1ccc(C2CC[CH:2]=[CH:1]C2)cc1.[BrH:3]
bonds: broken C1–H4, C2–Br3; formed Br3–H4
reaction energy: +22 kcal/mol
barrier: 58 kcal/mol


reactant: CC([NH:3][C@@H:2]1CC[C@H](S(C)(=O)=O)C[CH2:1]1)=[O:4]
product: CC(=[NH:3])[OH:4].CS(=O)(=O)C1CC[CH:2]=[CH:1]C1
bonds: broken C1–H5, C2–N3; formed O4–H5
reaction energy: +30 kcal/mol
barrier: 66 kcal/mol

reactant: CC(=O)N[C@@H]1CC[C@H:1](S(C)(=O)=[O:2])CC1
product: CC(=O)NC1CC[C:1](=S(C)(=O)[OH:2])CC1
bonds: broken C1–H3; formed O2–H3
reaction energy: +50 kcal/mol
barrier: 76 kcal/mol

reactant: CC(=O)N[C@H]1CC[C@@H:3](S(C)(=O)=[O:4])[CH2:2][CH2:1]1
product: CC(=O)NC(CC[CH:3]=S(C)(=O)[OH:4])[CH:1]=[CH2:2]
bonds: broken C1–H5, C2–C3; formed O4–H5
reaction energy: +72 kcal/mol
barrier: 99 kcal/mol

reactant: CC(=O)N[C@@H]1CC[C@H:2](S(C)(=O)=[O:3])[CH2:1]C1
product: CC(=O)NC1CC[CH:2]=S(C)(=O)[O:3][CH2:1]C1
bonds: broken C1–C2; formed C1–O3
reaction energy: +64 kcal/mol
barrier: 104 kcal/mol

reactant: CC(=O)[NH:3][C@H:1]1CC[C@@H](S(C)(=O)=O)C[CH2:2]1
product: CC(=O)/[N:3]=[CH:1]/CCC(C[CH3:2])S(C)(=O)=O
bonds: broken C1–C2, N3–H4; formed C2–H4
reaction energy: +29 kcal/mol
barrier: 106 kcal/mol